Easiest reactions found, calculated (gas phase, electronic energies; reactants and products apart; closed-shell steps only; from a machine-learned potential)

reactant: CCC(CC)=C(N)N
product: CCC(CC)C(=N)N
barrier: 248 ± 2 kJ/mol
reaction energy: -38 ± 2 kJ/mol

reactant: CCC(CC)=C(N)N
product: C.C=C(CC)C(=N)N
barrier: 279 ± 2 kJ/mol
reaction energy: +41 ± 2 kJ/mol

reactant: CC1C([C]N)=C1CN
product: C[C@@H]1C2=C1[C@@H](N)NC2
barrier: 152 ± 2 kJ/mol
reaction energy: -58 ± 2 kJ/mol

reactant: CC1C([C]N)=C1CN
product: CCC(=C=C=N)CN
barrier: 159 ± 3 kJ/mol
reaction energy: -175 ± 2 kJ/mol

reactant: CC1C([C]N)=C1CN
product: C[C@@H]1C(=C=N)[C@H]1CN
barrier: 183 ± 2 kJ/mol
reaction energy: -156 ± 2 kJ/mol

reactant: CC1C([C]N)=C1CN
product: C[C@@H]1C(=C=N)[C@@H]1CN
barrier: 196 ± 3 kJ/mol
reaction energy: -151 ± 2 kJ/mol

reactant: CC1C([C]N)=C1CN
product: C=CC(C#CN)CN
barrier: 288 ± 9 kJ/mol
reaction energy: -159 ± 2 kJ/mol

reactant: CO/C(Cl)=C/N.[SiH3]NC1CO1
product: CO[C@@H](Cl)[C@H](N)N([SiH3])[C@@H]1CO1
barrier: 187 ± 3 kJ/mol
reaction energy: -86 ± 3 kJ/mol

reactant: CO/C(Cl)=C/N.[SiH3]NC1CO1
product: CO/C(=C/N)OCC(Cl)N[SiH3]
barrier: 196 ± 3 kJ/mol
reaction energy: -125 ± 3 kJ/mol

reactant: C=C=C([SiH3])C1=NOO1.[NH-]/C=C\C=C1\C2O[S+]12
product: C=C=C([SiH2]N/C=C\C[C-]1C2O[S+]12)C1=NOO1
barrier: 83 ± 5 kJ/mol
reaction energy: -170 ± 5 kJ/mol